Calculated reactions, lowest barriers found (electronic energies, gas phase; products apart, ions in contact; closed-shell steps only)

From CC1CN=NN1
1. C=[N+]=[N-].CC=N; ΔE = 26 ± 1 kcal/mol   Ea = 43 ± 1 kcal/mol  (retro-[3+2] cycloaddition)
2. CC(N)C=[N+]=[N-]; ΔE = 8 ± 1 kcal/mol   Ea = 61 ± 1 kcal/mol
3. CC1=[NH+][N-]NC1; ΔE = 34 ± 1 kcal/mol   Ea = 67 ± 1 kcal/mol  (hydrogen shift)
4. C=CC/N=N\N; ΔE = 19 ± 1 kcal/mol   Ea = 80 ± 1 kcal/mol
5. C=CCNN=N; ΔE = 21 ± 1 kcal/mol   Ea = 86 ± 1 kcal/mol
6. CC/C=N\N=N; ΔE = 20 ± 1 kcal/mol   Ea = 89 ± 1 kcal/mol

From CS(=O)(=O)C1CN=NN1
1. C1=NN=NC1.CS(=O)O; ΔE = 25 ± 1 kcal/mol   Ea = 38 ± 1 kcal/mol
2. CS(=O)O.c1c[nH]nn1; ΔE = 2 ± 1 kcal/mol   Ea = 38 ± 1 kcal/mol
3. CS(=O)(O)=C1CN=NN1; ΔE = 52 ± 1 kcal/mol   Ea = 61 ± 1 kcal/mol  ([1,3] hydrogen shift)
4. C=S(=O)(O)C1CN=NN1; ΔE = 46 ± 1 kcal/mol   Ea = 65 ± 1 kcal/mol  ([1,3] hydrogen shift)

From FC(F)(F)C1CN=NN1
1. C=[N+]=[N-].N=CC(F)(F)F; ΔE = 30 ± 1 kcal/mol   Ea = 41 ± 1 kcal/mol  (retro-[3+2] cycloaddition)
2. [N-]=[N+]=CC(N)C(F)(F)F; ΔE = 6 ± 1 kcal/mol   Ea = 66 ± 1 kcal/mol
3. FC(F)(F)C1C=[NH+][N-]N1; ΔE = 31 ± 1 kcal/mol   Ea = 72 ± 1 kcal/mol  ([1,2] hydrogen shift)
4. F.FC(F)=C1CN=NN1; ΔE = 32 ± 1 kcal/mol   Ea = 81 ± 1 kcal/mol  (loss of hydrogen fluoride)

From ClC1CN=NN1
1. Cl.c1c[nH]nn1; ΔE = -7 ± 1 kcal/mol   Ea = 33 ± 1 kcal/mol  (loss of hydrogen chloride)
2. C1=NN=NC1.Cl; ΔE = 17 ± 1 kcal/mol   Ea = 34 ± 1 kcal/mol  (loss of hydrogen chloride)
3. Cl.[N-]=[N+]=CC=N; ΔE = 15 ± 1 kcal/mol   Ea = 37 ± 1 kcal/mol  (loss of hydrogen chloride)
4. CC(=N)Cl.N#N; ΔE = -52 ± 1 kcal/mol   Ea = 39 ± 1 kcal/mol  (loss of nitrogen)
5. ClC1CNN=N1; ΔE = 4 ± 1 kcal/mol   Ea = 66 ± 1 kcal/mol
6. [N-]=[N+]=CC(N)Cl; ΔE = 6 ± 1 kcal/mol   Ea = 67 ± 1 kcal/mol
7. ClC1C=NN=N1.[H][H]; ΔE = 42 ± 1 kcal/mol   Ea = 82 ± 1 kcal/mol  (loss of hydrogen)

From C=CN1CCN=N1
1. C=CN1CC1.N#N; ΔE = -25 ± 1 kcal/mol   Ea = 34 ± 2 kcal/mol  (loss of nitrogen)
2. C=CNCC=[N+]=[N-]; ΔE = 10 ± 1 kcal/mol   Ea = 66 ± 1 kcal/mol
3. C1CN2C3CN1N32; ΔE = 36 ± 1 kcal/mol   Ea = 82 ± 1 kcal/mol

From COC(=O)N1CCN=N1
1. C/C=N/C(=O)OC.N#N; ΔE = -45 ± 1 kcal/mol   Ea = 34 ± 1 kcal/mol  (loss of nitrogen)
2. C=C.COC(=O)N=[N+]=[N-]; ΔE = 28 ± 1 kcal/mol   Ea = 48 ± 1 kcal/mol  (retro-[3+2] cycloaddition)
3. COC(=O)N1CC=[NH+][N-]1; ΔE = 31 ± 1 kcal/mol   Ea = 71 ± 1 kcal/mol  ([1,2] hydrogen shift)

From c1ccc(ON2CCN=N2)cc1
1. O=C1C=CC=CC1N1CCN=N1; ΔE = -17 ± 1 kcal/mol   Ea = 26 ± 1 kcal/mol  ([3,3] sigmatropic shift)
2. C1CN=[N+]=N1.[O-]c1ccccc1; ΔE = 26 ± 2 kcal/mol   Ea = 31 ± 2 kcal/mol  (dissociation)
3. C1=NN=NC1.O=C1C=CC=CC1; ΔE = -2 ± 1 kcal/mol   Ea = 70 ± 1 kcal/mol
4. C/C=N\N=N\Oc1ccccc1; ΔE = 2 ± 1 kcal/mol   Ea = 81 ± 1 kcal/mol

From FC(F)(F)OC1CN=NN1
1. C1=NN=NC1.OC(F)(F)F; ΔE = 15 ± 1 kcal/mol   Ea = 37 ± 1 kcal/mol
2. [N-]=[N+]=CC(N)OC(F)(F)F; ΔE = 7 ± 1 kcal/mol   Ea = 66 ± 1 kcal/mol
3. FC(F)(F)OC1=[NH+][N-]NC1; ΔE = 41 ± 1 kcal/mol   Ea = 75 ± 1 kcal/mol  (hydrogen shift)
4. N=N/N=C\COC(F)(F)F; ΔE = 25 ± 1 kcal/mol   Ea = 100 ± 1 kcal/mol